Isomers, calculated energies in kcal/mol (gas phase, no zero-point energy; best shapes found)

CC(=S)C(C)COC(=O)F < C[C@H]1CS[C@@]2(F)OC[C@@H]1O2 < CC(C)(S)/C=C\OC(=O)F < CC1(C)S[C@@]2(F)OC[C@@H]1O2 < C=C(C)[C@@H]1CO[C@](F)(S)O1 < CC1(C)C2CO[S+]1[C-](F)O2
0, 6 ± 1, 8 ± 1, 11 ± 1, 21 ± 1, 78 ± 1

CC1=CC=C(C(=O)F)C1 < CC1=CC(C(=O)F)=CC1 < C=C1C=C(C(=O)F)C1C < C[C@@]12C=C(C(=O)F)[C@@H]1C2 < CC1=C[C@H]2[C@H](C(=O)F)[C@@H]12
0, 2 ± 1, 32 ± 1, 49 ± 1, 50 ± 1

C=C1C=CN[SiH]1C < CC1=CC=NC[SiH2]1 < C=C1C=CNC[SiH2]1 < CC1=[SiH]CNC=C1 < C1=C2CC1NC[SiH2]2 < C=[NH+]/C=C\C(=C)[SiH2-]
0, 28 ± 1, 29 ± 1, 51 ± 1, 77 ± 1, 104 ± 2

C/C=C/C(C)C(=O)C(C)C < C/C=C/C(C)=C(\O)C(C)C < CC1=C[C@@H](C)[C@]1(O)C(C)C
0, 8 ± 1, 17 ± 1

CCC(CCO)OC(C)=O < C[C@@]1(O)CC[C@H](CCO)O1 < CC(=O)CCC(O)CCO < CC(O)(O)CC/C=C\CO < C/C(O)=C/CC(O)CCO < C=C(O)CCC(O)CCO
0, 6 ± 1, 11 ± 1, 19 ± 1, 20 ± 1, 24 ± 1

CC1=N[C@@H](C)[C@H](F)N(C)N1 < CNN/C(C)=N\C(C)=C\F < C[N-]NC(C)=[N+]=C(C)CF
0, 23 ± 1, 38 ± 1